Calculated barriers (gas phase, no zero-point energy; relative to separate molecules)

From N=C1CPC1(N)C(=O)F

| product | barrier (eV) |
|---|---|
| N#CCP/C([NH3+])=C(\[O-])F | 1.62 ± 0.03 |
| N#CCP/C(N)=C(/O)F | 1.77 ± 0.03 |
| N=C1C[PH](F)=C([O-])C1=[NH2+] | 2.34 ± 0.03 |
| N=C(C=P)/C(N)=C(\O)F | 2.66 ± 0.03 |
| C=P.N=C=C(N)C(=O)F | 2.75 ± 0.03 |
| NC1=CPC1(N)C(=O)F | 3.12 ± 0.03 |

---

From C/N=C\F

| product | barrier (eV) |
|---|---|
| F.[C-]#[N+]C | 2.20 ± 0.01 |
| [CH2-]/[NH+]=C\F | 3.40 ± 0.01 |
| C#N.CF | 3.84 ± 0.01 |

---

From C/N=C\SC.[SiH4]

| product | barrier (eV) |
|---|---|
| CSCN(C)[SiH3] | 1.82 ± 0.02 |
| CNC([SiH3])SC | 2.16 ± 0.02 |
| C=NC.CS[SiH3] | 2.41 ± 0.02 |

---

From C/N=C/CO.CO

| product | barrier (eV) |
|---|---|
| CNC(CO)OC | 1.94 ± 0.02 |